Computed reactions, easiest found (gas phase, electronic energies; products apart; machine-learned potential, ±0.02 eV)

From CO[C@@H](C)[C@H](C)SC1=CC1

| product | barrier (eV) | reaction energy (eV) | kind |
|---|---|---|---|
| C=CC(C)OC.S=C1CC1 | 2.13 | 0.45 |  |

From C=C(C)/C=N\C(C)O

| product | barrier (eV) | reaction energy (eV) | kind |
|---|---|---|---|
| CC(C)=C/N=C(\C)O | 1.48 | -0.83 | [1,5] hydrogen shift |
| C/C=N/C=C(/C)CO | 2.06 | -0.16 | [1,5] shift of a group |